Calculated reaction energies (gas phase, no zero-point energy; products apart; closed-shell steps only; machine-learned potential, ±0.018 eV)

From CCN(N)CCl
  CCN([NH3+])[CH-]Cl   ΔE 2.94 eV  ([1,3] hydrogen shift)
  CC1C[N+]1(N)[H-]Cl   ΔE 0.70 eV
  C=NN.CCCl   ΔE 0.65 eV
  Cl.NN1CCC1   ΔE 1.13 eV  (loss of hydrogen chloride)
  C=C.NNCCl   ΔE 1.05 eV  (loss of ethylene)